Lowest calculated barriers found (gas phase, electronic energies; products apart; closed-shell steps only)

Reactions of N#Cc1ccc(-c2cc[nH]n2)cc1
→ N#Cc1ccc(C2=CCN=N2)cc1: barrier 231 ± 4 kJ/mol   energy change 115 ± 4 kJ/mol

Reactions of Nc1ccc(-c2cc(B(O)O)[nH]n2)cc1
→ N=C1C=CC(c2cc(B(O)O)[nH]n2)=CC1: barrier 353 ± 4 kJ/mol   energy change 114 ± 4 kJ/mol

Reactions of CC(=O)Cc1cc(C(F)(F)F)[nH]n1
→ CC(=O)Cc1cc(C(F)(F)F)n[nH]1: barrier 214 ± 4 kJ/mol   energy change -10 ± 4 kJ/mol
→ C/C(O)=C\c1cc(C(F)(F)F)[nH]n1: barrier 271 ± 4 kJ/mol   energy change 36 ± 4 kJ/mol
→ C=C1C=C(C(F)(F)F)NN1.C=C=O: barrier 292 ± 4 kJ/mol   energy change 254 ± 4 kJ/mol
→ C=C([O-])CC1=CC(C(F)(F)F)[NH+]=N1: barrier 384 ± 4 kJ/mol   energy change 297 ± 9 kJ/mol
→ O=C1CC2=NN[C@H](C(F)(F)F)[C@H]2C1: barrier 484 ± 4 kJ/mol   energy change 55 ± 4 kJ/mol

Reactions of C#Cc1ccn[nH]1
→ C#Cc1cc[nH]n1: barrier 216 ± 2 kJ/mol   energy change 3 ± 2 kJ/mol
→ C#CC1C=CN=N1: barrier 243 ± 2 kJ/mol   energy change 141 ± 2 kJ/mol
→ C#CC(=N)CC#N: barrier 369 ± 2 kJ/mol   energy change 25 ± 2 kJ/mol
→ C#CC(=N)C=C=N: barrier 386 ± 2 kJ/mol   energy change 109 ± 2 kJ/mol